Calculated relative energies of isomers, eV (gas phase, no zero-point energy; best shapes found; from a machine-learned potential)

| isomer | energy |
|---|---|
| CC(=O)OC(CC(F)(F)F)c1cccs1 | 0.00 |
| C[C@]1(O)OC(CC(F)(F)F)=C2SC=C[C@H]21 | 1.18 ± 0.05 |
| CC(=O)OC(C#CCC=S)CC(F)(F)F | 2.35 ± 0.05 |
| CC(=O)OC(CC(F)(F)F)c1cc[c-][sH+]1 | 3.58 ± 0.05 |

| isomer | energy |
|---|---|
| C=C1CC(=O)CC1O | 0.00 |
| C=C1CC(C=O)CO1 | 0.46 ± 0.01 |
| C=C(O)CC(=C)C=O | 0.53 ± 0.01 |
| C=C1CC(=C)C(O)O1 | 0.58 ± 0.01 |
| C=C=COCC(=C)O | 2.23 ± 0.01 |